Lowest calculated barriers found (electronic energies, gas phase; products apart; from a machine-learned potential)

# CCN(F)C#CBr

| product | barrier (kcal/mol) | reaction energy (kcal/mol) |
|---|---|---|
| CCN=C=C(F)Br | 39.2 ± 2.1 | -52.8 ± 0.5 |
| CCN1C(F)=C1Br | 41.2 ± 2.2 | -7.9 ± 0.5 |
| C/C=N/C#CBr.F | 42.4 ± 0.5 | -41.2 ± 0.5 |
| C=C.FN=C=CBr | 45.4 ± 0.5 | +7.3 ± 0.5 |
| CC(F)NC#CBr | 63.0 ± 0.5 | -53.6 ± 0.5 |
| CN(C#CBr)CF | 65.1 ± 0.5 | -43.5 ± 0.5 |